Isomers, calculated energies in kJ/mol (electronic energies, gas phase; best shapes found)

| isomer | energy |
|---|---|
| NCC1CN=CC=C1N | 0 |
| CN1C=CC(=N)C1CN | 31 ± 3 |
| C=N/C=C\C(N)=C\CN | 91 ± 3 |
| C=NC/C=C(N)\C=C\N | 106 ± 3 |

| isomer | energy |
|---|---|
| O=C(Cl)C1=NC1=O | 0 |
| O=C=C=NC(=O)Cl | 13 ± 2 |
| O=C=C1C(=O)N1Cl | 160 ± 2 |

| isomer | energy |
|---|---|
| C=C=C1CCC(CBr)C1 | 0 |
| C=CC(=C)CC(=C)CBr | 8 ± 3 |
| C=CC(=C)C/C=C/CBr | 13 ± 3 |
| C=C[C@]12CC[C@@]1(CBr)C2 | 55 ± 3 |

| isomer | energy |
|---|---|
| C=CC=[NH2+] | 0 |
| C1=C[NH2+]C1 | 97 ± 1 |
| C=C=C[NH3+] | 115 ± 1 |
| C=C1C[NH2+]1 | 144 ± 1 |
| C[CH+]C=N | 231 ± 1 |